Easiest reactions found, calculated (gas phase, no zero-point energy; reactants and products apart; closed-shell steps only; from a machine-learned potential)

{
  "reactant": "CN1OCNS1.O=C=C/C=C\\Cl",
  "reactions_kcal_mol": [
    {
      "product": "CN1OCN(C(=O)C/C=C\\Cl)S1",
      "barrier": 41.6,
      "reaction_energy": -31.5,
      "error": 0.9,
      "type": "addition"
    }
  ]
}

{
  "reactant": "COCCS.NSC(O)[SiH3]",
  "reactions_kcal_mol": [
    {
      "product": "COCCS[SiH3].NSCO",
      "barrier": 57.8,
      "reaction_energy": -15.5,
      "error": 0.7
    },
    {
      "product": "C.NSC(O)[SiH2]OCCS",
      "barrier": 68.8,
      "reaction_energy": -43.5,
      "error": 0.7
    },
    {
      "product": "CCS.CO[SiH2]C(O)SN",
      "barrier": 72.5,
      "reaction_energy": -39.0,
      "error": 0.7
    }
  ]
}

{
  "reactant": "O=NC1=CSCCS1",
  "reactions_kcal_mol": [
    {
      "product": "C1CSC2ON=C2S1",
      "barrier": 26.4,
      "reaction_energy": 3.5,
      "error": 0.6,
      "type": "ring closure (ring of 4)"
    },
    {
      "product": "C=C.O=NC(=S)C=S",
      "barrier": 52.0,
      "reaction_energy": 50.2,
      "error": 2.1,
      "type": "retro-[4+2] cycloaddition"
    },
    {
      "product": "C=CS/C=C(\\S)N=O",
      "barrier": 71.7,
      "reaction_energy": 21.3,
      "error": 2.1
    },
    {
      "product": "C=CSCC(=S)N=O",
      "barrier": 75.8,
      "reaction_energy": 25.1,
      "error": 2.1
    },
    {
      "product": "C=CSC(C=S)N=O",
      "barrier": 77.3,
      "reaction_energy": 27.8,
      "error": 0.6
    }
  ]
}